Easiest reactions found, calculated (gas phase, electronic energies; reactants and products apart; closed-shell steps only; from a machine-learned potential)

reaction, barrier, reaction energy (kJ/mol)
FC1C=C2CCC(=C1)O2>>C=C1OC(=C)[C@@H]2[C@@H](F)[C@H]12,90 ± 3,-149 ± 3
FC1C=C2CCC(=C1)O2>>C=C1OC(=C)[C@@H]2[C@H](F)[C@H]12,99 ± 3,-148 ± 3
FC1C=C2CCC(=C1)O2>>C#CCCC(=O)/C=C/F,139 ± 3,-119 ± 3
FC1C=C2CCC(=C1)O2>>FC1=C[C@]23CC[C@]2(C1)O3,204 ± 3,-75 ± 3
FC1C=C2CCC(=C1)O2>>F[C@H]1C=C[C@]23CC[C@@]12O3,253 ± 4,-64 ± 3
CC(=O)C12O[S+]1[C-]2O.S=C1CSNO1>>CC(=O)C1OSC1=O.S=C1CSNO1,98 ± 4,-55 ± 4
CC(=O)C12O[S+]1[C-]2O.S=C1CSNO1>>CC(=O)[C@H]1OS[C@]1(O)SC1=CSNO1,141 ± 4,-37 ± 4
CC(=O)C12O[S+]1[C-]2O.S=C1CSNO1>>C[C@H](OSC1=CSNO1)[C@]12O[S+]1[C-]2O,215 ± 4,73 ± 4
C=C1CC(C)(CC)CN1>>CCC1(C)CN=C(C)C1,267 ± 3,-34 ± 3
C=C1CC(C)(CC)CN1>>C=C1[CH-]C(C)(CC)C[NH2+]1,339 ± 3,230 ± 3
C=C1CC(C)(CC)CN1>>C[C@]12CC[C@](C)(C1)NC2,340 ± 3,-39 ± 3
C=C1CC(C)(CC)CN1>>C=NC(=C)CC(C)CC,455 ± 3,72 ± 3
C#CC1=CN1.FN1CC1>>C#CC(=N)CC1CN1F,103 ± 3,-342 ± 3
C#CC1=CN1.FN1CC1>>C=C=C1N[C@H]1[C@H]1CN1F,259 ± 3,-232 ± 3
CC1C=C(N)N(C)C1>>CC1C=C([NH-])[NH+](C)C1,228 ± 2,133 ± 2
CC1C=C(N)N(C)C1>>CC1CC(=N)N(C)C1,256 ± 2,-56 ± 2
CC1C=C(N)N(C)C1>>C/N=C(\N)[C@H]1C[C@@H]1C,301 ± 9,30 ± 2
CC1C=C(N)N(C)C1>>CC/C=C\C(N)=N\C,372 ± 2,13 ± 2
N#CC1COOC1>>C=O.N#CCC=O,184 ± 9,-149 ± 2
N#CC1COOC1>>C=C(C#N)COO,327 ± 2,42 ± 2